Calculated reactions and barriers (gas phase, electronic energies; products apart; machine-learned potential, ±0.4 kcal/mol)

CC(=O)[CH2:4][C:3](=O)[O:2]C(C)=[O:1]>>CC(=O)[CH:4]=[C:3]=O.CC([OH:1])=[O:2]
broken O2–C3, C4–H5; formed O1–H5
Ea = 35.8 kcal/mol, ΔE = 19.3 kcal/mol

CC(=O)CC([O:3][C:2](=O)[CH3:1])=[O:4]>>CC(=O)CC(=[O:3])[OH:4].O=[C:2]=[CH2:1]
broken C1–H5, C2–O3; formed O4–H5
Ea = 40.7 kcal/mol, ΔE = 26.5 kcal/mol

CC(=O)OC(=O)[CH2:1]C(C)=[O:2]>>CC(=O)OC(=O)/[CH:1]=C(\C)[OH:2]
broken C1–H3; formed O2–H3
Ea = 59.5 kcal/mol, ΔE = 6.0 kcal/mol

CC(=O)OC(=O)[CH2:1]C(C)=[O:2]>>CC(=O)OC(=O)/[CH:1]=C(/C)[OH:2]
broken C1–H3; formed O2–H3
Ea = 67.0 kcal/mol, ΔE = -2.2 kcal/mol

CC(=O)OC(=O)CC([CH3:1])=[O:2]>>CC(=O)OC(=O)CC(=[CH2:1])[OH:2]
broken C1–H3; formed O2–H3
Ea = 72.2 kcal/mol, ΔE = 12.6 kcal/mol